Isomers, calculated energies in kcal/mol (gas phase, no zero-point energy; best shapes found; machine-learned potential, ±0.6 kcal/mol)

N=C=CCN(C=S)OCN < NC#CCN(C=S)OCN < NC#CC/[N+]([O-])=C/SCN < NC#CCN1OCNC1S
0.0, 13.3, 16.1, 18.2

---

C=C=C(O)/C(C)=N/C < C/N=C(\C)C#CCO < C/N=C(C)/C=C1\CO1 < CNC(C)=C=C=CO
0.0, 11.7, 14.5, 17.9